Computed reactant, transition state and product (gas phase, electronic energies; machine-learned potential, ±0.6 kcal/mol)

C=C[C@@H](C#N)[C@@H](C)CO → C[C@H]1CO[C@H](C)[C@H]1C#N

20
reactant, positions in Å
C 2.438 -1.167 0.973
C 1.741 -0.134 0.506
C 0.277 0.047 0.813
C 0.025 1.391 1.355
N -0.195 2.452 1.757
C -0.673 -0.228 -0.378
C -2.104 -0.391 0.121
C -0.634 0.851 -1.452
O 0.649 1.053 -2.026
H 3.481 -1.298 0.727
H 1.979 -1.909 1.615
H 2.200 0.606 -0.133
H 0.014 -0.660 1.604
H -0.334 -1.170 -0.818
H -2.446 0.521 0.612
H -2.174 -1.207 0.839
H -2.783 -0.605 -0.702
H -1.368 0.604 -2.224
H -0.918 1.810 -1.019
H 0.868 0.283 -2.552

20
transition state, 53 kcal/mol above the reactant
C 2.180 -1.037 -0.305
C 1.618 0.161 0.199
C 0.286 0.149 0.918
C -0.033 1.475 1.456
N -0.295 2.524 1.865
C -0.786 -0.302 -0.102
C -2.214 -0.188 0.397
C -0.499 0.553 -1.334
O 0.903 0.662 -1.474
H 3.252 -1.072 -0.433
H 1.701 -1.971 -0.044
H 2.241 1.034 0.338
H 0.333 -0.553 1.751
H -0.561 -1.344 -0.334
H -2.453 0.843 0.659
H -2.379 -0.810 1.275
H -2.909 -0.511 -0.377
H -0.936 0.112 -2.230
H -0.920 1.555 -1.202
H 1.515 -0.433 -1.406

20
product, -15 kcal/mol relative to the reactant
C 2.576 -0.501 -0.257
C 1.217 0.129 -0.391
C 0.180 -0.338 0.659
C 0.208 0.516 1.841
N 0.245 1.228 2.752
C -1.170 -0.326 -0.119
C -2.279 0.518 0.482
C -0.728 0.155 -1.505
O 0.630 -0.228 -1.628
H 3.009 -0.248 0.711
H 2.497 -1.585 -0.336
H 1.295 1.223 -0.335
H 0.420 -1.353 0.972
H -1.506 -1.358 -0.201
H -1.965 1.557 0.595
H -2.570 0.152 1.465
H -3.158 0.495 -0.160
H -1.285 -0.295 -2.321
H -0.816 1.247 -1.568
H 3.242 -0.141 -1.039

Changing bonds at start, saddle and product (Å; atoms numbered as listed): O9–H20 0.96, 1.26, 2.68; C1–H20 4.12, 1.42, 1.09; C2–O9 3.00, 1.89, 1.41


O=[N+]([O-])n1cccc1 → O=[N+]([O-])C1C=CC=N1 ([1,5] shift of a group)

12
reactant, positions in Å
N 0.479 0.311 0.149
C 0.064 0.108 -1.155
C -1.063 -0.652 -1.081
C -1.335 -0.916 0.301
C -0.369 -0.311 1.046
N 1.612 1.036 0.509
O 1.835 1.122 1.698
O 2.257 1.508 -0.403
H 0.613 0.528 -1.975
H -1.641 -0.988 -1.925
H -2.155 -1.490 0.696
H -0.183 -0.255 2.101

12
transition state, 35 kcal/mol above the reactant
N 1.062 -0.459 0.123
C 0.601 -0.497 -1.128
C -0.791 -0.640 -1.153
C -1.242 -0.647 0.190
C -0.119 -0.504 0.956
N 0.941 1.416 0.754
O 1.546 1.617 1.758
O 0.505 2.126 -0.093
H 1.273 -0.424 -1.968
H -1.403 -0.756 -2.033
H -2.257 -0.732 0.534
H 0.001 -0.500 2.025

12
product, -1 kcal/mol relative to the reactant
N 1.353 -0.262 -0.290
C 0.741 -0.657 -1.348
C -0.724 -0.733 -1.204
C -1.000 -0.355 0.050
C 0.322 -0.079 0.713
N 0.345 1.328 1.251
O 0.102 1.453 2.442
O 0.546 2.229 0.461
H 1.291 -0.896 -2.249
H -1.419 -1.030 -1.971
H -1.956 -0.273 0.540
H 0.513 -0.723 1.569

Changing bonds at start, saddle and product (Å; atoms numbered as listed): N1–N6 1.39, 1.98, 2.43; C5–N6 2.46, 2.20, 1.51


C=CCSC(P)Cl → C=CC.PC(=S)Cl (loss of propene)

15
reactant, positions in Å
C 0.601 -1.633 1.360
C -0.475 -1.583 0.574
C -1.481 -0.488 0.633
S -1.392 0.596 -0.827
C 0.249 1.252 -0.598
P 0.712 2.221 -2.120
Cl 0.367 2.360 0.819
H 0.779 -0.876 2.113
H 1.320 -2.435 1.275
H -0.629 -2.342 -0.184
H -1.353 0.130 1.520
H -2.500 -0.872 0.618
H 0.942 0.443 -0.384
H 1.033 1.086 -2.900
H 2.047 2.446 -1.722

15
transition state, 38 kcal/mol above the reactant
C 0.771 -0.881 0.748
C -0.486 -1.469 0.457
C -1.632 -0.761 0.806
S -1.540 0.824 -0.702
C 0.006 1.398 -0.466
P 1.076 1.806 -1.905
Cl 0.310 2.510 0.896
H 0.868 -0.403 1.721
H 1.663 -1.406 0.428
H -0.556 -2.235 -0.305
H -1.602 -0.125 1.680
H -2.608 -1.158 0.559
H 0.668 0.156 0.059
H 0.967 0.536 -2.515
H 2.313 1.514 -1.282

15
product, +15 kcal/mol relative to the reactant
C 0.829 -0.974 0.746
C -0.500 -1.603 0.481
C -1.579 -1.428 1.242
S -1.613 1.382 -0.974
C -0.190 2.111 -0.836
P 1.072 2.265 -2.146
Cl 0.261 3.022 0.591
H 0.797 -0.353 1.641
H 1.602 -1.732 0.872
H -0.577 -2.230 -0.400
H -1.545 -0.804 2.126
H -2.521 -1.898 1.002
H 1.134 -0.344 -0.092
H 0.865 0.994 -2.714
H 2.184 1.895 -1.362

Changing bonds at start, saddle and product (Å; atoms numbered as listed): C3–S4 1.82, 2.19, 3.58; C5–H13 1.09, 1.50, 2.89; C1–H13 2.73, 1.25, 1.09